[R]CC=N with phosphine (addition): computed barriers for 7 substituents R (electronic energies, gas phase; relative to separate molecules; closed-shell steps only; lowest routes found; ±2 kJ/mol)

R = phenyl: N=CCc1ccccc1.P → PNCCc1ccccc1

barrier relative to R = H, reaction energy (kJ/mol)
phenyl: -17, -90
acetyl: -10, -91
bromo: -8, -99
H: 0, -88
vinyl: 2, -88
dimethylphosphino: 3, -87
tert-butyl: 13, -80
(R = H: 235 kJ/mol)